Computed reactions, easiest found (gas phase, electronic energies; reactants and products apart; from a machine-learned potential, ±0.7 kcal/mol)

CBC.O=C=CCC1CCC1

| product | barrier (kcal/mol) | reaction energy (kcal/mol) | kind |
|---|---|---|---|
| CB(C)O/C=C\CC1CCC1 | 8.4 | -56.6 | addition |
| CB(C)O[C@@H]1CC[C@H]2CC[C@H]21 | 46.5 | -74.6 |  |
| CB(C)CCCCCC=C=O | 52.1 | -36.0 |  |

CBC.CC(=C=O)C(=O)O

| product | barrier (kcal/mol) | reaction energy (kcal/mol) | kind |
|---|---|---|---|
| CB(C)C(C)(C=O)C(=O)O | 7.5 | -28.1 | addition |
| CB(C)O/C=C(/C)C(=O)O | 9.7 | -51.2 | addition |
| CB(C)O/C=C(\C)C(=O)O | 12.1 | -55.9 | addition |
| CB(C)OC(=O)C(C)=C=O.[H][H] | 18.7 | -23.6 |  |
| CBC(C)(C(C)=O)C(=O)O | 19.4 | -21.5 |  |
| CB(C)C(C)=C=O.O=C=O.[H][H] | 24.3 | -12.2 | loss of hydrogen |